Isomers by computed energy, kcal/mol (electronic energies, gas phase; best shapes found; ±2 kcal/mol)

C=C1OC(S)C=C1Cl < O=C1C[C@@H]2[C@H](S)[C@]12Cl < OC1=C(Cl)C(C=S)C1 < S[C@@H]1OC2=C(Cl)[C@@H]1C2
0.0, 14.8, 15.8, 96.5